Calculated relative energies of isomers, kcal/mol (gas phase, no zero-point energy; best shapes found; ±0.6 kcal/mol)

isomer,energy
C/N=[NH+]/C(C)=C(/F)[S-],0.0
C/N=[NH+]/C(C)=C(\F)[S-],2.1
C=NN/C(C)=C(\F)S,2.8
C/N=[NH+]\C(C)=C(/F)[S-],8.3
CN1NC1(C)C(F)=S,10.9

isomer,energy
O=C1CCON1C(F)(F)F,0.0
FC(F)(F)OC1=NOCC1,5.7
C/C=C(\N=O)OC(F)(F)F,27.9
C=CC(N=O)OC(F)(F)F,31.8
O=NC1(OC(F)(F)F)CC1,34.5
FC(F)(F)OC1=CC[OH+][N-]1,64.1

isomer,energy
C=C(F)C(=C)/C(Br)=C/CC,0.0
C=C(F)C1=C(Br)C(CC)C1,3.8
CC/C=C(\Br)C1=C(F)CC1,4.9
C=C(F)/C(C)=C(\Br)C1CC1,11.0

isomer,energy
C[C@H]1[C@@H](O)P1S,0.0
C=CC(O)PS,3.7
C[C@H]1O[C@@H]1PS,12.1

isomer,energy
C[SiH2]O/C=C(/C)C(C)C,0.0
C[SiH2]C(C)(C)C(C)C=O,20.7
C[SiH2]C(C)(C)/C(C)=C\O,27.8

isomer,energy
CC[C@H]1COC(=O)[C@@]1(C)Cl,0.0
C=C(CC)C(C)(Cl)C(=O)O,11.5
CC[C@@H](C=O)[C@](C)(Cl)C=O,23.5

isomer,energy
C=C(C)C1=NOCC1,0.0
C=C(C)/C(=C/C)N=O,29.1
C=CC(N=O)C(=C)C,34.1
C=C(C)C1=CC[OH+][N-]1,61.7

isomer,energy
CCC(=O)C(C)(Cl)C(C)C,0.0
CC(C)[C@](C)(Cl)[C@@H](C)C=O,6.6
C/C(=C\O)C(C)(Cl)C(C)C,14.1

isomer,energy
C=C1CCCCNC1=C,0.0
C1CCC2=C(CC2)NC1,5.3
C=CCCC1CCC1=N,15.5
C=CCCC1=C(N)CC1,19.7
C=NC1=C(CCC)CC1,20.6

isomer,energy
C=N/C=C/C(C)(C)N,0.0
C/N=C/[C@H]1C[C@@]1(C)N,4.7
C/N=C/C1NC1(C)C,6.5
C=NCC1NC1(C)C,12.1